Calculated relative energies of isomers, kcal/mol (gas phase, electronic energies; best shapes found)

isomer,energy
CC1=CCCC1(C)CC(=N)N,0.0
CC1=C(C)C(/N=C(/C)N)CC1,2.1 ± 0.8
C=C(N)NC1CCC(C)=C1C,10.7 ± 0.8
C=C([NH-])[NH2+]C1CCC(C)=C1C,49.1 ± 0.8
C=C([NH3+])[N-]C1CCC(C)=C1C,53.4 ± 0.8

---

isomer,energy
C/C=[O+]/c1ccccc1,0.0
C[C@@H]1[O+]=C2C=CC=C[C@H]21,17.9 ± 0.4
c1ccc([O+]2CC2)cc1,27.6 ± 0.4
CC1[O+]=C2C=CC1C=C2,68.3 ± 0.4